Easiest computed reactions found for C1=C(Cc2ccccc2)C1, by partner (gas phase, electronic energies; relative to separate molecules; ±0.6 kcal/mol)

barrier and reaction energy in kcal/mol
formaldehyde oxide → c1ccc(C[C@]23C[C@H]2COO3)cc1   -3   -90
cyclopentadiene → C1=C[C@@H]2C[C@H]1[C@H]1C[C@@]21Cc1ccccc1   13   -49
vinyl alcohol → O=CCC1(Cc2ccccc2)CC1   19   -58
hydrogen bromide → BrC1(Cc2ccccc2)CC1   22   -45
hydrogen chloride → ClC1(Cc2ccccc2)CC1   29   -42
formic acid → OC(O)C1C/C1=C/c1ccccc1   32   -20
furan → C1=C[C@H]([C@@H]2C/C2=C/c2ccccc2)CO1   37   -24
hydrogen fluoride → FC1(Cc2ccccc2)CC1   38   -38